Isomers by computed energy, kcal/mol (electronic energies, gas phase; best shapes found)

CC(=O)SC(C)F < CC(=S)OC(C)F < C=C(O)SC(C)F
0.0, 11.2 ± 0.5, 19.9 ± 0.5

CCOC(=O)C1(CC)CN1 < CCOC1(CC)CNC1=O < CCO/C=N/CC(=O)CC < CCOC1=NCC1(O)CC < C/C=C1/CNC1(O)OCC < CCO[C@@]12NC[C@]1(CC)O2 < CCOC1=[NH+]CC1([O-])CC
0.0, 0.1 ± 0.7, 0.3 ± 0.7, 15.3 ± 0.7, 22.3 ± 0.7, 38.8 ± 0.7, 45.2 ± 0.7

C=CCCCSSCF < FCSSCC1CCC1 < FCSCSC1CCC1
0.0, 3.4 ± 0.6, 11.1 ± 0.6

COC(=O)CSSCBr < COC(=O)CSCSBr < CO/C(O)=C\SSCBr
0.0, 3.2 ± 0.6, 25.8 ± 0.6

C=CC(C)N(C)C=N < C=CN(C)C(C)C=N < C[C@@H]1[C@H]2C[C@H](N2)N1C < CC1C2[CH-]C(N2)[NH+]1C
0.0, 7.2 ± 0.6, 18.3 ± 0.6, 80.0 ± 0.6

C=C/C=C/C1=CC1 < C=C/C=C\C1=CC1 < C=CCC=C1C=C1 < C1=C[C@H]2[C@@H]1C21CC1 < C1=CC(C2=CC2)C1 < C1=CC12[C@@H]1CC[C@@H]12
0.0, 1.1 ± 0.3, 14.8 ± 0.3, 16.7 ± 0.3, 16.9 ± 0.3, 31.4 ± 0.3

O=C(O)CCSSCC(=O)O < O=C(O)CSCSCC(=O)O < O=C(O)CCSSC=C(O)O < O=C(O)CSSCC=C(O)O
0.0, 8.0 ± 0.8, 18.8 ± 0.8, 24.3 ± 0.8

CC(=O)CCSCSP(C)C < CC(=O)CCSSCP(C)C < C/C(O)=C/CSSCP(C)C < C=C(O)CCSSCP(C)C
0.0, 3.3 ± 0.8, 11.4 ± 0.8, 14.9 ± 0.8

FC(F)(F)CSSCCl < FC(F)(F)CSCSCl < FCC(F)(F)SSCCl
0.0, 7.1 ± 0.6, 17.0 ± 0.6

N#C/C=C(/O)OCO < O=C(O)C=C=NCO < OC(O)=CC1=NC1O < OCN=C=C=C(O)O
0.0, 0.7 ± 0.6, 22.3 ± 0.6, 36.4 ± 0.6